Isomers, calculated energies in kcal/mol (electronic energies, gas phase; best shapes found; machine-learned potential)

COBCc1ccc(Cl)cc1  0.0
ClC1=CCC2(C=C1)CBOC2  15.3 ± 0.8
C=[O+][BH2-]Cc1ccc(Cl)cc1  44.1 ± 0.8

CN(C)C/C(CC(=O)O)=N\O  0.0
CN(C)CC(CC(=O)O)N=O  16.6 ± 0.8
C[NH+](C)C/C(CC(=O)O)=N/[O-]  29.1 ± 0.8
CN(C)CCCC(=O)ON=O  32.3 ± 0.8
C[N+](C)=CC(CC(=O)O)N[O-]  39.7 ± 2.1
CN(C)CC(C=C(O)O)N=O  42.5 ± 0.8
CN(C)CC(/C=C(\[O-])O)[NH+]=O  47.4 ± 0.8

CC(=O)O/C(CS(C)(=O)=O)=N/O  0.0
CC(=O)OC(CS(C)(=O)=O)N=O  14.7 ± 0.8
CC(=O)OC1=NOS(C)(=O)(O)C1  40.5 ± 0.9
CC(=O)OC(C=S(C)(=O)O)N=O  56.2 ± 0.9
C=S(=O)(O)CC(N=O)OC(C)=O  60.6 ± 0.9

C=CCCB1CC(C)O1  0.0
CC(=O)CB1CCCC1  0.8 ± 0.6
C=CCCBCC(C)=O  26.8 ± 0.6